Isomers by computed energy, kcal/mol (electronic energies, gas phase; best shapes found; machine-learned potential)

C[C@@H]1OC[Si@H](P(C)C)O1 < CC(=O)OC[SiH2]P(C)C < CP(C)[SiH2][C@@H]1O[C@@]1(C)O < C=C(O)OC[SiH2]P(C)C
0.0, 19.0 ± 0.6, 46.3 ± 0.6, 48.2 ± 0.6

N[C@@H]1NO[C@]1(Br)O[SiH2]O < N[C@@H]1NO[C@](Br)(O[SiH3])O1 < N=CC(Br)(ON)OO[SiH3] < N[C@@H]1NO[C@]1(Br)OO[SiH3]
0.0, 27.6 ± 0.7, 110.9 ± 0.7, 111.4 ± 0.7

COC(=O)[SiH2]C < C/[O+]=C\O[SiH-]C < CO/C(O)=[SiH]\C
0.0, 38.4 ± 0.4, 47.0 ± 0.5

C#CC1=CSCOP1N < C#C/C=C/SCOP=N < C#CC1=P(=N)OCSC1 < C=C=C=CSCOP=N < C1=CNP2OCSCC=12 < C#C/C(=C/SCO)P=N
0.0, 19.3 ± 0.6, 29.4 ± 0.6, 29.5 ± 0.6, 33.8 ± 2.1, 40.6 ± 0.6

Nc1ccc(C[SiH2]Cl)cc1 < N=C1C=CC(C[SiH2]Cl)=CC1 < C=C1C=CC(N)([SiH2]Cl)C=C1 < NC1=CCC2=C[C@@H]1[Si@@H](Cl)C2
0.0, 27.7 ± 0.7, 33.3 ± 0.7, 76.8 ± 0.8

CC#C[SiH2]CS(C)(=O)=O < C=S(C)(=O)O[SiH2]C#CC < C=S1(=O)C[SiH2]/C(=C\C)O1 < CC#C[SiH2]C=S(C)(=O)O < C=S(=O)(O)C[SiH2]C#CC
0.0, 23.7 ± 0.6, 37.6 ± 0.7, 37.8 ± 0.6, 46.8 ± 0.6

CC#C[SiH2]C < CC1=C[SiH]1C < C[SiH2]C1=CC1
0.0, 10.0 ± 0.4, 27.0 ± 0.4

CC([SiH2]O)P(C)C < CO[SiH](C)P(C)C < CO[SiH2]CP(C)C < C[OH+][SiH2][CH-]P(C)C
0.0, 3.5 ± 0.5, 11.1 ± 0.5, 73.3 ± 0.5

C=C1CCCNC1Cl < Cl[C@@H]1NCC[C@@H]2C[C@@H]21 < C=C[C@@H]1C[C@@H]1[C@@H](N)Cl
0.0, 13.7 ± 0.6, 23.1 ± 0.6

CO[C@@](F)(CN)[C@@H](C)C=O < C=C(CO)C(F)(CN)OC < CO[C@@](F)(CN)[C@]1(C)CO1 < CO[C@@](F)(CN)[C@@]1(C)CO1
0.0, 10.2 ± 0.7, 20.5 ± 0.7, 21.8 ± 0.7